Calculated reactions (gas phase, no zero-point energy; reactants and products apart)

CN[PH:1]/C=C(\C)[CH2:2][Cl:3] → CN/[P:1]=C/C(C)=[CH2:2].[ClH:3] (loss of hydrogen chloride): broken P1–H4, C2–Cl3; formed Cl3–H4; activation energy 50.8 ± 0.6 kcal/mol; ΔE = 9.9 ± 0.6 kcal/mol

CNP/[CH:1]=C(\C)[CH2:2][Cl:3] → CNP[CH:1](C(C)=[CH2:2])[Cl:3] ([1,3] shift of a group): broken C2–Cl3; formed C1–Cl3; activation energy 51.2 ± 0.6 kcal/mol; ΔE = 0.7 ± 0.6 kcal/mol

C/[C:4](=C\[PH:3][NH:2][CH3:1])CCl → C[CH:4](C=[PH:3])CCl.[CH2:1]=[NH:2] (fragmentation): broken C1–H5, N2–P3; formed C4–H5; activation energy 52.3 ± 0.6 kcal/mol; ΔE = 29.5 ± 0.6 kcal/mol

C/C(=C\[PH:2][NH:1]C)[CH2:3]Cl → C/C(C=[PH:2])=[CH:3]/Cl.C[NH2:1] (loss of methylamine): broken N1–P2, C3–H4; formed N1–H4; activation energy 60.2 ± 0.6 kcal/mol; ΔE = 26.4 ± 0.6 kcal/mol

C[NH:1]P/C=[C:2](\C)CCl → C[N:1]=[PH]=C[CH:2](C)CCl ([1,4] hydrogen shift): broken N1–H3; formed C2–H3; activation energy 77.6 ± 0.6 kcal/mol; ΔE = 26.1 ± 0.6 kcal/mol

C/[C:3](CCl)=[CH:2]\PN[CH3:1] → C[C:3]1(CCl)[CH2:1]NP[CH2:2]1 (rearrangement): broken C1–H4; formed C1–C3, C2–H4; activation energy 87.9 ± 0.6 kcal/mol; ΔE = -18.5 ± 0.6 kcal/mol

* * *

N/[N+]([O-])=N/C[N:2]=O.NSC(N)=[CH2:1] → NSC(=[NH2+])[CH2:1][N:2]([O-])C/N=[N+](/N)[O-] (addition): formed C1–N2; activation energy 17.7 ± 2.2 kcal/mol; ΔE = 12.4 ± 2.2 kcal/mol

N/[N+]([O-])=N/C[N:3]=O.NS[C:2](N)=[CH2:1] → NS[C:2]1(N)[CH2:1][N+:3]1([O-])C/N=[N+](/N)[O-] ([2+1] cycloaddition): formed C1–N3, C2–N3; activation energy 24.2 ± 2.2 kcal/mol; ΔE = 2.6 ± 0.8 kcal/mol

* * *

CC[C:1]1(OC)C[S:2][C:3]1=O → CC[C:1]1(OC)C[S:2]1.[O+]#[C-:3] (loss of carbon monoxide): broken C1–C3, S2–C3; formed C1–S2; activation energy 51.9 ± 0.7 kcal/mol; ΔE = 14.6 ± 0.6 kcal/mol

CC[C:1]1(OC)[CH2:2][S:3][C:4]1=O → CC[C:1](OC)=[CH2:2].O=[C:4]=[S:3] (retro-[2+2] cycloaddition): broken C1–C4, C2–S3; activation energy 55.8 ± 0.6 kcal/mol; ΔE = -2.6 ± 0.7 kcal/mol

CO[C:3]1([CH2:2][CH3:1])CSC1=[O:4] → CO[C:3]1=C([OH:4])SC1.[CH2:1]=[CH2:2] (loss of ethylene): broken C1–H5, C2–C3; formed O4–H5; activation energy 73.4 ± 0.6 kcal/mol; ΔE = 53.5 ± 0.6 kcal/mol

CC[C:1]1([O:2]C)C(=O)S[CH2:3]1 → CC[C:1]1=[CH:3]SC1=O.C[OH:2] (loss of methanol): broken C1–O2, C3–H4; formed O2–H4; activation energy 78.1 ± 0.6 kcal/mol; ΔE = 25.9 ± 0.6 kcal/mol

CCC1(OC)[CH2:1][S:2][C:3]1=O → CCC(OC)([CH:1]=[S:2])[CH:3]=O (rearrangement): broken C1–H4, S2–C3; formed C3–H4; activation energy 80.4 ± 0.7 kcal/mol; ΔE = 22.7 ± 0.6 kcal/mol

CO[C:2]1([CH2:1]C)C(=O)S[CH2:3]1 → CO/[C:2](C(=O)S[CH3:3])=[CH:1]/C (rearrangement): broken C1–H4, C2–C3; formed C3–H4; activation energy 88.2 ± 0.6 kcal/mol; ΔE = 6.1 ± 0.7 kcal/mol